Calculated start, saddle point and product (gas phase, no zero-point energy; ±0.6 kcal/mol)

CC(C)(C)O[N+](=O)/C=C\O → CC(C)CO[N+](=O)/C=C\O

Start (Å)
C -3.19 1.62 -0.33
C -2.44 0.47 -0.25
N -1.08 0.55 -0.15
O -0.45 1.59 -0.13
O -0.49 -0.62 -0.09
O -2.76 2.84 -0.33
H -4.26 1.54 -0.40
H -2.86 -0.51 -0.25
H -1.78 2.86 -0.26
C 1.19 -2.21 0.14
C 1.05 -0.71 0.08
C 1.43 -0.05 1.39
C 1.71 -0.12 -1.15
H 2.25 -2.45 0.24
H 0.67 -2.62 1.00
H 0.82 -2.68 -0.76
H 2.46 -0.33 1.60
H 1.38 1.04 1.34
H 0.81 -0.42 2.20
H 1.31 -0.57 -2.05
H 2.77 -0.37 -1.09
H 1.63 0.96 -1.20

Saddle point (Å), 29.7 kcal/mol above the start
C -3.61 1.89 -0.52
C -2.89 0.73 -0.59
N -1.50 0.75 -0.65
O -0.88 1.82 -0.64
O -0.91 -0.35 -0.71
O -3.14 3.11 -0.51
H -4.68 1.84 -0.48
H -3.34 -0.24 -0.60
H -2.17 3.07 -0.56
C 1.80 -2.43 0.35
C 1.81 -0.93 0.26
C 1.97 -0.16 1.54
C 1.29 -0.29 -0.87
H 2.66 -2.79 0.90
H 0.90 -2.72 0.90
H 1.77 -2.90 -0.63
H 2.85 -0.50 2.09
H 2.05 0.91 1.37
H 1.10 -0.35 2.16
H 1.15 -0.86 -1.78
H 2.69 -0.59 -0.52
H 1.26 0.79 -0.92

Product (Å), +6.6 kcal/mol from the start
C -3.15 1.64 0.25
C -2.41 0.56 -0.19
N -1.10 0.74 -0.55
O -0.51 1.80 -0.50
O -0.52 -0.37 -0.97
O -2.76 2.86 0.37
H -4.18 1.47 0.54
H -2.80 -0.44 -0.28
H -1.82 2.95 0.10
C 1.45 -2.28 0.15
C 1.75 -0.81 -0.12
C 1.59 0.05 1.13
C 0.94 -0.28 -1.28
H 2.12 -2.66 0.92
H 0.43 -2.41 0.51
H 1.57 -2.88 -0.74
H 2.26 -0.31 1.91
H 1.82 1.09 0.94
H 0.57 -0.02 1.53
H 1.00 -0.92 -2.16
H 2.78 -0.72 -0.47
H 1.16 0.75 -1.54

Changing bonds at start, saddle and product (Å; atoms numbered as listed): O5–C11 1.55, 2.95, 2.46; C13–H21 1.09, 1.47, 2.06; O5–C13 2.49, 2.21, 1.49; C11–H21 2.10, 1.22, 1.09


CC1(C)CNSNC1 → CC1(C)CN[NH+]([S-])C1 ([1,2] shift of a group)

Start (Å)
C -0.51 0.02 -1.71
C -0.16 -0.27 -0.25
C -0.55 -1.71 0.09
C 1.36 -0.07 -0.06
N 1.73 0.26 1.32
S 1.17 1.82 1.75
N -0.28 1.98 0.86
C -0.94 0.69 0.68
H -0.34 1.07 -1.95
H -1.55 -0.22 -1.91
H 0.11 -0.57 -2.38
H -1.63 -1.84 0.05
H -0.23 -1.97 1.10
H -0.09 -2.41 -0.61
H 1.72 0.75 -0.69
H 1.89 -0.97 -0.36
H 1.33 -0.41 1.96
H -0.06 2.38 -0.05
H -1.94 0.85 0.29
H -1.04 0.25 1.67

Saddle point (Å), 52.1 kcal/mol above the start
C -0.44 0.60 -1.40
C -0.15 -0.30 -0.20
C -0.55 -1.73 -0.55
C 1.36 -0.32 0.12
N 1.85 0.75 0.96
S 1.94 2.31 0.49
N -1.02 1.53 1.38
C -0.98 0.13 1.03
H -0.06 1.61 -1.27
H -1.52 0.65 -1.59
H 0.03 0.19 -2.30
H -1.58 -1.77 -0.92
H -0.47 -2.38 0.32
H 0.10 -2.13 -1.33
H 1.93 -0.31 -0.81
H 1.59 -1.25 0.65
H 1.79 0.59 1.96
H -1.18 2.06 0.52
H -2.02 -0.17 0.84
H -0.65 -0.44 1.90

Product (Å), +23.4 kcal/mol from the start
C -0.51 0.42 -1.52
C -0.21 -0.42 -0.28
C -0.47 -1.89 -0.55
C 1.21 -0.19 0.22
N 1.14 1.06 1.06
S 1.84 2.53 0.32
N -0.27 1.26 1.45
C -0.99 0.09 0.93
H -0.31 1.47 -1.35
H -1.55 0.28 -1.82
H 0.13 0.10 -2.35
H -1.51 -2.05 -0.84
H -0.27 -2.50 0.34
H 0.16 -2.26 -1.36
H 1.94 -0.01 -0.56
H 1.54 -1.01 0.86
H 1.64 0.91 1.93
H -0.51 2.10 0.93
H -2.01 0.39 0.69
H -1.03 -0.67 1.71

Changing bonds at start, saddle and product (Å; atoms numbered as listed): S6–N7 1.71, 3.19, 2.71; N5–N7 2.68, 3.00, 1.47


F[C@@H]1C[C@@H](Cl)C1=S → FC1CC(Cl)=C1S

Start (Å)
F 1.03 0.18 1.86
C 0.89 0.49 0.52
C -0.57 0.78 0.16
C -0.73 -0.70 -0.27
Cl -1.62 -1.08 -1.73
C 0.79 -0.78 -0.33
S 1.84 -1.65 -1.16
H 1.66 1.20 0.25
H -1.20 1.12 0.97
H -0.64 1.44 -0.70
H -1.12 -1.32 0.54

Saddle point (Å), 49.6 kcal/mol above the start
F 1.07 0.34 1.82
C 0.78 0.49 0.50
C -0.70 0.83 0.19
C -0.68 -0.39 -0.69
Cl -1.80 -1.04 -1.75
C 0.65 -0.82 -0.30
S 1.76 -2.00 -0.79
H 1.50 1.17 0.05
H -1.36 0.80 1.05
H -0.85 1.76 -0.36
H -0.03 -1.46 0.39

Product (Å), -2.0 kcal/mol from the start
F 0.65 0.27 1.91
C 0.58 0.47 0.55
C -0.78 1.03 0.04
C -0.82 -0.25 -0.76
Cl -1.89 -0.78 -1.98
C 0.31 -0.77 -0.26
S 1.23 -2.21 -0.56
H 1.45 1.05 0.25
H -1.53 1.09 0.83
H -0.73 1.96 -0.52
H 1.86 -2.18 0.62

Changing bonds at start, saddle and product (Å; atoms numbered as listed): C4–H11 1.09, 1.65, 3.58; S7–H11 3.43, 2.22, 1.34